Reactions found by calculation (gas phase, electronic energies; products apart, ions in contact; ±0.6 kcal/mol)

C(=C1\OCNC[CH2:3]1)/[CH2:2][Br:1] → C(C1=[CH:3]CNCO1)=[CH2:2].[BrH:1] (loss of hydrogen bromide): broken Br1–C2, C3–H4; formed Br1–H4; ΔE = 15.3 kcal/mol; Ea = 30.7 kcal/mol

BrC/[CH:1]=C1\CC[NH:2][CH2:3][O:4]1 → BrC[CH2:1]C(CC[N:2]=[CH2:3])=[O:4] (rearrangement): broken N2–H5, C3–O4; formed C1–H5; ΔE = -0.8 kcal/mol; Ea = 43.7 kcal/mol

BrC/C=C1\CC[NH:1][CH2:2][O:3]1 → BrC/C=C(\CC[N:1]=[CH2:2])[OH:3] (rearrangement): broken N1–H4, C2–O3; formed O3–H4; ΔE = 6.7 kcal/mol; Ea = 45.5 kcal/mol

C(=C1\OC[NH:4]C[CH2:3]1)/[CH2:2][Br:1] → C(C1=[CH:3]C[NH2+:4]CO1)=[CH2:2].[Br-:1] (loss of bromide): broken Br1–C2, C3–H5; formed N4–H5; ΔE = 38.2 kcal/mol; Ea = 71.5 kcal/mol

C(/[CH2:2][Br:1])=[C:3]1/CCN[CH2:4]O1 → C(=[CH2:2])[C@@H:3]1CCN[C@@H:4]([Br:1])O1 (rearrangement): broken Br1–C2, C4–H5; formed Br1–C4, C3–H5; ΔE = -2.6 kcal/mol; Ea = 76.9 kcal/mol